Calculated reaction path (gas phase, no zero-point energy; ±0.4 kcal/mol)

C/C(=C\C1C=CC1)CO → C=C/C=C/C=C(\C)CO (ring opening)

Start (Å)
C -0.700 0.356 -2.193
C 0.249 -0.309 -1.240
C 0.238 -0.180 0.091
C -0.693 0.637 0.919
C -0.038 1.518 1.973
C -0.577 0.862 3.009
C -1.327 -0.123 2.141
C 1.257 -1.188 -1.936
O 2.219 -1.794 -1.099
H -1.301 -0.391 -2.714
H -1.375 1.048 -1.700
H -0.148 0.907 -2.956
H 0.971 -0.746 0.658
H -1.438 1.153 0.315
H 0.632 2.362 1.887
H -0.513 0.986 4.080
H -2.414 -0.072 2.191
H -1.011 -1.163 2.221
H 0.736 -2.008 -2.431
H 1.743 -0.604 -2.726
H 2.753 -1.098 -0.712

Saddle point (Å), 28.4 kcal/mol above the start
C -0.872 -0.142 -1.919
C 0.425 -0.389 -1.210
C 0.696 0.041 0.035
C -0.195 0.827 0.870
C 0.114 1.173 2.236
C -1.065 1.024 2.904
C -1.869 0.209 2.040
C 1.410 -1.207 -1.998
O 2.697 -1.311 -1.428
H -1.229 -1.064 -2.384
H -1.645 0.216 -1.245
H -0.746 0.589 -2.721
H 1.632 -0.272 0.486
H -0.911 1.464 0.373
H 1.098 1.423 2.614
H -1.380 1.469 3.839
H -2.940 0.356 1.923
H -1.527 -0.794 1.829
H 1.041 -2.230 -2.090
H 1.464 -0.802 -3.016
H 3.063 -0.426 -1.365

Product (Å), -13.9 kcal/mol from the start
C -0.482 -0.326 -2.251
C 0.719 -0.391 -1.357
C 0.728 -0.115 -0.042
C -0.408 0.308 0.751
C -0.324 0.574 2.068
C -1.456 0.961 2.908
C -2.723 0.582 2.707
C 1.968 -0.832 -2.074
O 3.153 -0.798 -1.309
H -0.674 -1.305 -2.696
H -1.380 -0.010 -1.731
H -0.307 0.367 -3.077
H 1.663 -0.239 0.490
H -1.369 0.423 0.265
H 0.648 0.519 2.548
H -1.230 1.592 3.760
H -3.518 0.927 3.351
H -2.988 -0.092 1.903
H 1.849 -1.869 -2.394
H 2.076 -0.234 -2.987
H 3.317 0.112 -1.058

Changing bonds at start, saddle and product (Å; atoms numbered as listed): C4–C7 1.57, 2.13, 3.04